Calculated reactions (gas phase, no zero-point energy; closed-shell steps only; machine-learned potential)

**C/C=C/CN**
1. C=CC(C)N; barrier 71 ± 1 kcal/mol
2. C/C=[C-]/C[NH3+]; barrier 72 ± 1 kcal/mol
3. CC/C=C/N; barrier 75 ± 1 kcal/mol
4. C=CC.C=N; barrier 78 ± 2 kcal/mol
5. C=CC=C.N; barrier 79 ± 1 kcal/mol
6. CCC1CN1; barrier 79 ± 1 kcal/mol
7. C=CCCN; barrier 84 ± 1 kcal/mol
8. C=C/C=C\N.[H][H]; barrier 90 ± 1 kcal/mol